Computed activation energies (gas phase, electronic energies; relative to separate molecules; closed-shell steps only)

Reactant: C=C(C)C(NC)OC#N
Product: CN/C=C(\C)CN=C=O
Barrier: 19 ± 3 kJ/mol

Reactant: C=C(C)C(NC)OC#N
Product: CNC1OC(=N)C=C1C
Barrier: 352 ± 3 kJ/mol

Reactant: C=C(C)C(NC)OC#N
Product: C=C(C)C1NCC(=N)O1
Barrier: 357 ± 3 kJ/mol

Reactant: CC[C@@]1(NC)S[C@@H]1CC(C)=O
Product: CC/C(=[NH+]\C)C([S-])CC(C)=O
Barrier: 84 ± 3 kJ/mol

Reactant: CC[C@@]1(NC)S[C@@H]1CC(C)=O
Product: CCC(S)(/C=C/C(C)=O)NC
Barrier: 235 ± 3 kJ/mol

Reactant: CC[C@@]1(NC)S[C@@H]1CC(C)=O
Product: C=C(O)C[C@H]1S[C@@]1(CC)NC
Barrier: 297 ± 3 kJ/mol

Reactant: CC[C@@]1(NC)S[C@@H]1CC(C)=O
Product: C/C=C(/NC)C(S)CC(C)=O
Barrier: 319 ± 3 kJ/mol

Reactant: COP1NOC1N
Product: COP=N.NC=O
Barrier: 128 ± 2 kJ/mol

Reactant: COP1NOC1N
Product: COP(C=N)NO
Barrier: 162 ± 9 kJ/mol

Reactant: C=C(Cl)S/C(C)=C1\CC=CO1
Product: C=CCl.CC(=S)c1ccco1
Barrier: 192 ± 3 kJ/mol

Reactant: C=C(Cl)S/C(C)=C1\CC=CO1
Product: C=C(Cl)S/C(C)=C/C=C\C=O
Barrier: 344 ± 3 kJ/mol

Reactant: C#CC=S.CC=C=S
Product: CC=C1SC=C=CS1
Barrier: 53 ± 2 kJ/mol

Reactant: C#CC=S.CC=C=S
Product: CC1[C]SC(C=S)=C1
Barrier: 69 ± 2 kJ/mol

Reactant: C#CC=S.CC=C=S
Product: C#CC(S)SC#CC
Barrier: 87 ± 2 kJ/mol

Reactant: C#CC=S.CC=C=S
Product: C#CC(S)C(=S)C=C
Barrier: 104 ± 2 kJ/mol

Reactant: C=C(C)OCC/C(=N/S)NO
Product: C=C(C)OCCC(=N)N=S.O
Barrier: 173 ± 9 kJ/mol

Reactant: C=C(C)OCC/C(=N/S)NO
Product: CC1CN(S)/C(=N\O)CCO1
Barrier: 244 ± 3 kJ/mol

Reactant: C=C(C)OCC/C(=N/S)NO
Product: C=C(C)OCCC(N=[SH+])N[O-]
Barrier: 324 ± 9 kJ/mol

Reactant: CP(C)COB(O)O
Product: C.CP1COB(O)O1
Barrier: 312 ± 2 kJ/mol

Reactant: CP(C)COB(O)O
Product: CP(CO)CB(O)O
Barrier: 315 ± 2 kJ/mol

Reactant: CP(C)COB(O)O
Product: CP(C)C=O.OBO
Barrier: 330 ± 2 kJ/mol

Reactant: CP(C)COB(O)O
Product: C=PC.COB(O)O
Barrier: 421 ± 3 kJ/mol

Reactant: CCC(=O)/C(=N/CO)C(=S)S
Product: CCC(=O)C1=NCOC1(S)S
Barrier: 132 ± 3 kJ/mol

Reactant: CCC(=O)/C(=N/CO)C(=S)S
Product: CCC(=O)C1=NCOC1=S.S
Barrier: 189 ± 3 kJ/mol

Reactant: CCC(=O)/C(=N/CO)C(=S)S
Product: C=O.CCC(=O)C(=N)C(=S)S
Barrier: 202 ± 3 kJ/mol

Reactant: CCC(=O)/C(=N/CO)C(=S)S
Product: C=N/C(C(=O)CC)=C(/S)SO
Barrier: 218 ± 3 kJ/mol

Reactant: O[C@@H]1CC[C@@](O)(Cl)CO1
Product: Cl.O=C1CCC(O)OC1
Barrier: 148 ± 3 kJ/mol

Reactant: O[C@@H]1CC[C@@](O)(Cl)CO1
Product: Cl.OC1=COC(O)CC1
Barrier: 205 ± 3 kJ/mol

Reactant: O[C@@H]1CC[C@@](O)(Cl)CO1
Product: O=CCCC(O)(Cl)CO
Barrier: 211 ± 3 kJ/mol

Reactant: O[C@@H]1CC[C@@](O)(Cl)CO1
Product: O.OC1CCC(Cl)=CO1
Barrier: 333 ± 3 kJ/mol

Reactant: O[C@@H]1CC[C@@](O)(Cl)CO1
Product: CCC(O)(Cl)COC=O
Barrier: 363 ± 3 kJ/mol

Reactant: O[C@@H]1CC[C@@](O)(Cl)CO1
Product: CCC(O)OCC(=O)Cl
Barrier: 394 ± 3 kJ/mol

Reactant: O[C@@H]1CC[C@@](O)(Cl)CO1
Product: COC(O)CCC(=O)Cl
Barrier: 397 ± 3 kJ/mol

Reactant: BC(C)(C)C(=N)O
Product: BO.CC(C)=C=N
Barrier: 94 ± 2 kJ/mol

Reactant: BC(C)(C)C(=N)O
Product: BC(C)(C)C(N)=O
Barrier: 141 ± 2 kJ/mol

Reactant: BC(C)(C)C(=N)O
Product: BOC(=N)C(C)C
Barrier: 272 ± 2 kJ/mol

Reactant: CC/C(CF)=C(/F)OC
Product: CCC(C)(CF)C(=O)F
Barrier: 224 ± 9 kJ/mol

Reactant: CC/C(CF)=C(/F)OC
Product: CO[C@@]1(F)[C@@H](C)[C@@H]1CF
Barrier: 343 ± 3 kJ/mol

Reactant: CC/C(CF)=C(/F)OC
Product: CC[C@@H]1[C@H](F)[C@@]1(F)OC
Barrier: 353 ± 3 kJ/mol

Reactant: CCONS[C@@H](OC)[C@H](O)Cl
Product: CCONSC(C=O)OC.Cl
Barrier: 198 ± 3 kJ/mol

Reactant: CCONS[C@@H](OC)[C@H](O)Cl
Product: CCONS/C(=C/O)OC.Cl
Barrier: 214 ± 3 kJ/mol